Lowest calculated barriers found (gas phase, no zero-point energy; relative to separate molecules; products apart, ions in contact; closed-shell steps only)

Start: C[BH2-][N+]#CCc1ccc(C)cc1
- CBN/C=C\c1ccc(C)cc1: Ea = 75 ± 1 kcal/mol, reaction energy -33 ± 1 kcal/mol

* * *

Start: C=NOCC=O
- C1=CONCO1: Ea = 55 ± 1 kcal/mol, reaction energy 4 ± 1 kcal/mol
- C=COCN=O: Ea = 60 ± 1 kcal/mol, reaction energy 21 ± 1 kcal/mol  ([3,3] sigmatropic shift)
- C=NO/C=C/O: Ea = 70 ± 1 kcal/mol, reaction energy 10 ± 1 kcal/mol  ([1,3] hydrogen shift)

* * *

Start: C=C=C(C)C(C)NC
- C/C=N/C.CC#CC: Ea = 46 ± 1 kcal/mol, reaction energy 13 ± 1 kcal/mol
- C#C[C-](C)C(C)[NH2+]C: Ea = 56 ± 1 kcal/mol, reaction energy 52 ± 1 kcal/mol  ([1,5] hydrogen shift)
- C=CNC.CC#CC: Ea = 59 ± 1 kcal/mol, reaction energy 18 ± 1 kcal/mol
- C.C=C=C(C)/C=N/C: Ea = 104 ± 1 kcal/mol, reaction energy 11 ± 1 kcal/mol  (loss of methane)

* * *

Start: O=C(S)OCBr.O=C1OC=C2ONN12
- O=C1OCC2(OC(=S)OCBr)ONN12: Ea = 14 ± 1 kcal/mol, reaction energy -32 ± 1 kcal/mol  (addition)

* * *

Start: CC1=C(N)NC(P)(Br)C1
- Br.CC1=C(N)NC(=P)C1: Ea = 14 ± 1 kcal/mol, reaction energy 13 ± 1 kcal/mol  (loss of hydrogen bromide)
- CC1CC(=P)[NH+]=C1N.[Br-]: Ea = 38 ± 1 kcal/mol, reaction energy -18 ± 1 kcal/mol  (loss of bromide)
- CC1=C(N)N=C(Br)C1.P: Ea = 60 ± 2 kcal/mol, reaction energy 18 ± 1 kcal/mol
- Cc1cc(Br)[nH]c1N.P: Ea = 62 ± 1 kcal/mol, reaction energy 11 ± 1 kcal/mol

* * *

Start: CC1=C(F)CC(=O)N1
- CC1=C(F)CC(O)=N1: Ea = 52 ± 1 kcal/mol, reaction energy 11 ± 1 kcal/mol  ([1,3] hydrogen shift)
- CC1=[NH+]C([O-])=CC1F: Ea = 58 ± 1 kcal/mol, reaction energy 30 ± 1 kcal/mol  ([1,2] hydrogen shift)
- CC(=N)/C(F)=C\C=O: Ea = 59 ± 1 kcal/mol, reaction energy 26 ± 1 kcal/mol
- Cc1[nH]c(O)cc1F: Ea = 72 ± 1 kcal/mol, reaction energy 9 ± 1 kcal/mol  ([1,3] hydrogen shift)
- CC1=NC(=O)CC1F: Ea = 81 ± 1 kcal/mol, reaction energy 1 ± 1 kcal/mol